Calculated reaction path (gas phase, no zero-point energy; ±2 kcal/mol)

C/[N+]([O-])=C\C1CO1 → C[N+](=O)/C=C/C[O-] (ring opening)

Reactant (Å):
C 0.346 -0.235 -0.783
N -0.177 -1.410 -0.546
C -0.856 -1.707 0.732
O -0.151 -2.369 -1.380
C 0.312 0.875 0.173
C 0.567 2.243 -0.284
O 1.577 1.522 0.417
H 0.843 -0.132 -1.734
H -0.183 -1.519 1.563
H -1.117 -2.755 0.679
H -1.751 -1.099 0.828
H -0.289 0.752 1.064
H 0.131 3.072 0.259
H 0.773 2.414 -1.333

Transition state (Å), 35.4 kcal/mol above it:
C -0.807 0.002 0.128
N -0.872 0.793 -1.001
C 0.323 1.145 -1.750
O -2.005 1.190 -1.429
C 0.320 -0.535 0.625
C 0.291 -1.346 1.884
O 0.983 -0.712 2.895
H -1.777 -0.157 0.577
H 0.010 1.834 -2.525
H 0.767 0.254 -2.192
H 1.049 1.619 -1.090
H 1.285 -0.356 0.173
H -0.736 -1.586 2.183
H 0.817 -2.305 1.750

Product (Å), at 34.7 kcal/mol:
C -0.817 -0.032 0.083
N -0.867 0.738 -1.059
C 0.348 1.179 -1.727
O -1.993 1.088 -1.540
C 0.314 -0.457 0.675
C 0.281 -1.312 1.901
O 1.224 -1.055 2.848
H -1.802 -0.265 0.462
H 0.032 1.773 -2.575
H 0.926 0.318 -2.059
H 0.953 1.778 -1.047
H 1.292 -0.208 0.286
H -0.718 -1.343 2.359
H 0.475 -2.367 1.620

Bond lengths, start to saddle to product (Å; atoms in order): C5-O7 1.44, 2.37, 2.43